Easiest reactions found, calculated (gas phase, electronic energies; reactants and products apart; closed-shell steps only; machine-learned potential)

reaction, barrier, reaction energy (kJ/mol)
C=CC=C.COC(=O)OCF>>C/C=C\CC(F)OC(=O)OC  246 ± 9  -111 ± 3
C=CC=C.COC(=O)OCF>>C=CC(CCF)OC(=O)OC  351 ± 3  -78 ± 3
C=CC=C.COC(=O)OCF>>C=CC(CF)COC(=O)OC  358 ± 3  -76 ± 3
COC(=O)OCc1ccc(C(F)(F)F)cc1.P>>CO.O=C(P)OCc1ccc(C(F)(F)F)cc1  285 ± 5  39 ± 5
COC(=O)OCc1ccc(C(F)(F)F)cc1.P>>COC(OP)OCc1ccc(C(F)(F)F)cc1  296 ± 5  29 ± 5
COC(=O)OCc1ccc(C(F)(F)F)cc1.P>>COP.O=COCc1ccc(C(F)(F)F)cc1  322 ± 5  17 ± 5